Calculated reaction path (gas phase, no zero-point energy; machine-learned potential, ±0.03 eV)

CC(O)(F)C1=NC[OH+][BH2-]1 → C[C@]1(F)O[C@]12[BH2-][OH+]CN2

Start (Å)
B -0.244 0.314 -1.470
C -0.201 0.078 0.107
N -1.136 -0.646 0.601
C -2.042 -1.090 -0.403
O -1.491 -0.738 -1.731
C 0.786 0.675 1.091
C 2.225 0.496 0.684
O 0.599 0.210 2.366
F 0.511 2.049 1.060
H 0.674 -0.129 -2.105
H -0.638 1.393 -1.802
H -2.190 -2.166 -0.375
H -2.994 -0.571 -0.330
H -1.117 -1.522 -2.140
H 2.857 0.962 1.436
H 2.401 0.961 -0.283
H 2.460 -0.564 0.624
H -0.303 -0.135 2.409

Saddle point (Å), 1.66 eV above the start
B -0.034 -0.109 -1.474
C -0.040 0.062 0.095
N -1.166 -0.311 0.614
C -2.177 -0.811 -0.284
O -1.485 -1.033 -1.524
C 1.015 0.430 1.149
C 2.298 0.970 0.556
O 1.066 -0.528 1.983
F 0.340 1.668 1.710
H 0.782 -0.847 -1.936
H -0.289 0.889 -2.076
H -2.618 -1.738 0.075
H -2.943 -0.067 -0.482
H -1.204 -1.953 -1.576
H 2.930 1.299 1.377
H 2.114 1.807 -0.116
H 2.810 0.171 0.019
H -1.243 -0.325 1.630

Product (Å), +1.03 eV from the start
B -0.016 -0.479 -1.353
C 0.003 -0.003 0.176
N -1.348 -0.067 0.680
C -2.165 -0.736 -0.274
O -1.291 -1.530 -1.163
C 0.995 0.729 0.943
C 2.236 1.364 0.416
O 0.978 -0.654 1.100
F 0.537 1.397 2.046
H 0.912 -1.138 -1.712
H -0.454 0.331 -2.120
H -2.911 -1.381 0.180
H -2.623 -0.050 -0.980
H -0.952 -2.289 -0.674
H 3.025 1.285 1.162
H 2.056 2.415 0.198
H 2.548 0.853 -0.491
H -1.374 -0.470 1.605

Bond lengths, start to saddle to product (Å; atoms in order): O8–H18 0.97, 2.34, 2.41; C2–O8 2.40, 2.27, 1.49; N3–H18 2.06, 1.02, 1.01


C=C/C(CC)=C(/Cl)N(C)C=C → C=C/N=C(Cl)/C(=C\CC)CC ([1,5] shift of a group)

Start (Å)
C 0.102 -0.424 -2.260
C 0.703 -1.023 -1.227
C 1.079 -0.410 0.057
C 2.316 -0.975 0.705
C 1.981 -2.109 1.672
C 0.336 0.551 0.638
Cl 0.923 1.355 2.090
N -0.931 0.954 0.248
C -1.992 -0.012 0.080
C -1.188 2.285 -0.021
C -2.344 2.771 -0.496
H -0.073 -0.966 -3.178
H -0.212 0.609 -2.219
H 1.026 -2.053 -1.345
H 2.854 -0.189 1.230
H 2.976 -1.345 -0.081
H 2.887 -2.541 2.096
H 1.434 -2.904 1.166
H 1.362 -1.740 2.489
H -1.649 -0.977 0.438
H -2.283 -0.112 -0.969
H -2.864 0.304 0.655
H -0.354 2.942 0.179
H -2.433 3.831 -0.669
H -3.197 2.147 -0.711

Saddle point (Å), 2.58 eV above the start
C -0.298 -0.745 -2.080
C 0.721 -1.074 -1.231
C 1.245 -0.343 -0.134
C 2.400 -0.959 0.607
C 1.945 -1.933 1.693
C 0.576 0.789 0.347
Cl 1.147 1.442 1.900
N -0.469 1.311 -0.254
C -2.147 -0.375 -0.198
C -1.073 2.470 0.219
C -2.185 2.959 -0.348
H -0.613 -1.475 -2.814
H -0.690 0.252 -2.142
H 1.172 -2.052 -1.366
H 3.019 -0.180 1.049
H 3.020 -1.488 -0.117
H 2.801 -2.380 2.196
H 1.346 -2.736 1.262
H 1.339 -1.422 2.440
H -1.644 -1.173 0.328
H -2.702 -0.653 -1.082
H -2.549 0.433 0.389
H -0.613 2.979 1.057
H -2.626 3.871 0.022
H -2.660 2.452 -1.176

Product (Å), -0.67 eV from the start
C -0.037 -0.297 -2.167
C 0.901 -0.828 -1.131
C 1.167 -0.326 0.086
C 2.145 -0.983 1.024
C 1.497 -1.413 2.337
C 0.480 0.890 0.559
Cl 1.565 2.050 1.369
N -0.756 1.103 0.406
C -1.341 -1.094 -2.196
C -1.389 2.272 0.833
C -2.680 2.464 0.551
H 0.449 -0.368 -3.142
H -0.259 0.752 -1.983
H 1.422 -1.745 -1.393
H 2.968 -0.298 1.232
H 2.570 -1.848 0.514
H 2.224 -1.902 2.983
H 0.679 -2.108 2.154
H 1.097 -0.555 2.876
H -1.152 -2.151 -2.386
H -2.003 -0.723 -2.978
H -1.851 -1.005 -1.238
H -0.809 3.001 1.386
H -3.184 3.362 0.871
H -3.234 1.722 -0.005

Bond lengths, start to saddle to product (Å; atoms in order): N8–C9 1.45, 2.38, 3.46; C1–C9 3.17, 2.66, 1.53